Calculated barriers (electronic energies, gas phase)

# O=S([O-])COc1ccccc1
1. O=S(C[O-])Oc1ccccc1; activation energy 163 ± 3 kJ/mol  ([1,4] shift of a group)
2. O=S1CO1.[O-]c1ccccc1; activation energy 165 ± 3 kJ/mol
3. [O-]/S(O)=C/Oc1ccccc1; activation energy 194 ± 3 kJ/mol  ([1,3] hydrogen shift)

# CC(=O)NCC(=S)C(F)(F)F
1. CC1=NCC(S)(C(F)(F)F)O1; activation energy 177 ± 3 kJ/mol
2. C=C1NCC(S)(C(F)(F)F)O1; activation energy 179 ± 3 kJ/mol
3. C/C(O)=N\CC(=S)C(F)(F)F; activation energy 197 ± 3 kJ/mol  ([1,3] hydrogen shift)
4. C=C(SOC(C)=N)C(F)(F)F; activation energy 204 ± 3 kJ/mol  ([3,3] sigmatropic shift)
5. C/C(O)=N/CC(=S)C(F)(F)F; activation energy 254 ± 3 kJ/mol
6. CC(=O)N/C=C(\S)C(F)(F)F; activation energy 284 ± 3 kJ/mol  ([1,3] hydrogen shift)
7. C=NC(C)=O.FC(F)(F)[C]S; activation energy 325 ± 3 kJ/mol
8. C.O=C=NCC(=S)C(F)(F)F; activation energy 368 ± 3 kJ/mol  (loss of methane)

# NC(CO)N=C=O
1. NC(=O)/N=C/CO; activation energy 206 ± 2 kJ/mol  ([1,3] shift of a group)
2. NC1COC(O)=N1; activation energy 241 ± 2 kJ/mol
3. NC1COC(=O)N1; activation energy 274 ± 2 kJ/mol
4. NC1CN1C(=O)O; activation energy 323 ± 2 kJ/mol

# C=NC1=CCN1
1. C=CC(=N)N=C; activation energy 126 ± 2 kJ/mol  (ring opening)
2. C1N=C2NCC12; activation energy 224 ± 2 kJ/mol  (ring closure (ring of 4))
3. C=N[C-]1CC=[NH+]1; activation energy 231 ± 2 kJ/mol  ([1,2] hydrogen shift)
4. C/N=C1/C2CN12; activation energy 290 ± 2 kJ/mol
5. C/N=C1/C=CN1; activation energy 346 ± 2 kJ/mol  ([1,5] hydrogen shift)
6. C/N=C1\C=CN1; activation energy 361 ± 2 kJ/mol  ([1,5] hydrogen shift)

# O=CC(=S)CS
1. [OH+]=CC(=S)C[S-]; activation energy 136 ± 9 kJ/mol  ([1,5] hydrogen shift)
2. O=CC1(S)CS1; activation energy 150 ± 2 kJ/mol
3. OC1S/C1=C/S; activation energy 206 ± 2 kJ/mol
4. S[C]CS.[C-]#[O+]; activation energy 264 ± 2 kJ/mol  (loss of carbon monoxide)

# CC#CCC(=S)OC(C)=O
1. CC#CC=C=S.CC(=O)O; activation energy 149 ± 3 kJ/mol  (loss of acetic acid)
2. C=C=O.CC#CCC(=O)S; activation energy 155 ± 3 kJ/mol  (loss of ketene)
3. C=C=C1CC1(S)OC(C)=O; activation energy 213 ± 3 kJ/mol
4. CC#C/C=C(/S)OC(C)=O; activation energy 230 ± 3 kJ/mol  ([1,3] hydrogen shift)
5. C=C=C(C)C(=S)OC(C)=O; activation energy 274 ± 3 kJ/mol  ([1,3] shift of a group)